Calculated barriers (gas phase, electronic energies; relative to separate molecules)

CCCC(C)C#CNCS
- CCC[C@H](C)[C@H]1[C]NCS1: Ea = 29.2 ± 0.8 kcal/mol
- CCC[C@H](C)[C@@H]1[C]NCS1: Ea = 29.2 ± 0.7 kcal/mol
- CCCC(C)C#C[NH2+]C[S-]: Ea = 39.3 ± 0.7 kcal/mol
- C=NC#CC(C)CCC.S: Ea = 50.7 ± 0.7 kcal/mol
- CCC[C@H](C)[C@@H]1C=NCS1: Ea = 73.5 ± 0.7 kcal/mol


C1=C2OCNC1CO2
- C=N.O=C1C=CCO1: Ea = 0.4 ± 0.6 kcal/mol
- O=C1OCN[C@H]2C[C@@H]12: Ea = 29.7 ± 2.1 kcal/mol


OCC1(OCCl)C=CCC1
- O=CCl.OCC1=CCCC1: Ea = 39.0 ± 0.7 kcal/mol
- ClCO[C@]12CC[C@H](C1)OC2: Ea = 79.7 ± 0.7 kcal/mol


NCNS.OC#CNCF
- O[C]C(NCF)NCNS: Ea = 46.5 ± 2.1 kcal/mol


CC1=CC(=S)N1.NC(S)CCO
- C[C@]1([NH2+][C@@H](S)CCO)C=C([S-])N1: Ea = 19.5 ± 0.8 kcal/mol


C[Si](C)(C)CN[O-]
- C=N.C[Si](C)(C)[O-]: Ea = 17.4 ± 0.5 kcal/mol
- C[Si](C)(C)C=N.[OH-]: Ea = 23.5 ± 0.5 kcal/mol
- C[Si](C)(C)C[N-]O: Ea = 31.7 ± 0.5 kcal/mol
- C1NO1.C[Si-](C)C: Ea = 49.3 ± 0.5 kcal/mol